Calculated start, saddle point and product (gas phase, no zero-point energy; machine-learned potential, ±0.6 kcal/mol)

C/N=C\C(O)(Cl)SC → C/N=C\C(=O)SC.Cl (loss of hydrogen chloride)

Reactant (Å):
C 0.48 -2.18 0.15
N -0.58 -1.42 0.80
C -0.99 -0.31 0.36
C -0.53 0.42 -0.90
O -0.39 -0.41 -2.01
Cl -1.82 1.67 -1.25
S 1.09 1.20 -0.73
C 0.81 2.12 0.79
H 1.17 -1.57 -0.42
H 0.02 -2.91 -0.52
H 1.01 -2.72 0.92
H -1.78 0.20 0.91
H -1.24 -0.83 -2.17
H 0.65 1.46 1.63
H -0.04 2.79 0.66
H 1.71 2.70 0.95

Transition state (Å), 21.2 kcal/mol above it:
C -0.03 -2.32 0.13
N -0.76 -1.23 0.76
C -0.79 -0.06 0.29
C 0.01 0.40 -0.90
O 0.07 -0.27 -2.01
Cl -2.39 0.88 -1.78
S 1.21 1.58 -0.73
C 1.04 2.11 0.98
H 0.76 -2.02 -0.55
H -0.75 -2.94 -0.41
H 0.39 -2.94 0.93
H -1.34 0.71 0.80
H -0.91 -0.37 -2.25
H 1.09 1.26 1.65
H 0.11 2.66 1.11
H 1.88 2.77 1.16

Product (Å), at -6.9 kcal/mol:
C -0.47 -1.85 0.20
N -1.07 -0.64 0.72
C -0.78 0.48 0.22
C 0.16 0.72 -0.94
O -0.13 0.42 -2.08
Cl -2.83 -1.15 -2.61
S 1.70 1.48 -0.60
C 1.72 1.58 1.20
H 0.31 -1.69 -0.55
H -1.26 -2.45 -0.26
H -0.07 -2.42 1.03
H -1.23 1.38 0.64
H -1.73 -0.48 -2.47
H 1.60 0.60 1.65
H 0.96 2.26 1.58
H 2.70 1.97 1.46

Bond lengths, start to saddle to product (Å; atoms in order): C4-Cl6 1.83, 2.60, 3.90; O5-H13 0.96, 1.01, 1.88; Cl6-H13 2.73, 1.99, 1.29